Partners for C=NCCOC: lowest computed barriers found (gas phase, no zero-point energy; relative to separate molecules; closed-shell steps only; machine-learned potential, ±0.8 kcal/mol)

2-methoxybutadiene: COCCN1CC=C(OC)CC1, barrier 25.2 kcal/mol, ΔE -32.5 kcal/mol
pyrrole: COCCN1C[C@@H]2C=C[C@H]1N2, barrier 29.1 kcal/mol, ΔE 5.4 kcal/mol
N,N-dimethylvinylamine: COC/C=N/CC(C)N(C)C, barrier 38.0 kcal/mol, ΔE -20.9 kcal/mol
phosphine: COCCNCP, barrier 38.1 kcal/mol, ΔE -18.2 kcal/mol
ethanol: CCOCNCCOC, barrier 43.3 kcal/mol, ΔE -14.2 kcal/mol
trimethylphosphine: COCCNCCP(C)C, barrier 84.8 kcal/mol, ΔE -16.6 kcal/mol